Easiest reactions found, calculated (gas phase, no zero-point energy; products apart; closed-shell steps only; machine-learned potential)

{"reactant": "C[C@@]1(C=C=O)CC[C@@]1(Cl)Br", "reactions_kj_mol": [{"product": "CC1=CC(=O)CCC1(Cl)Br", "barrier": 273, "reaction_energy": -132, "error": 3, "type": "[1,3] shift of a group"}, {"product": "C=C(C)C=C=O.C=C(Cl)Br", "barrier": 320, "reaction_energy": 97, "error": 9, "type": "retro-[2+2] cycloaddition"}, {"product": "C#CO.C=C1CCC1(Cl)Br", "barrier": 336, "reaction_energy": 253, "error": 3}, {"product": "O=C1CC2(CCC2(Cl)Br)C1", "barrier": 347, "reaction_energy": -5, "error": 3}, {"product": "C[C@@]12CC(=O)[C@@H]1C[C@@]2(Cl)Br", "barrier": 365, "reaction_energy": -4, "error": 3}, {"product": "C[C@@]12C=C(O)[C@@H](C1)[C@@]2(Cl)Br", "barrier": 369, "reaction_energy": 41, "error": 3}]}

* * *

{"reactant": "C1=C2POCCB2CCC1", "reactions_kj_mol": [{"product": "C1=CP2=[O+]CC[B-]=2CCC1", "barrier": 220, "reaction_energy": 27, "error": 3}, {"product": "C=CB1CCCC=C1PO", "barrier": 252, "reaction_energy": 41, "error": 3}, {"product": "O=CCB1CCCCC1=P", "barrier": 277, "reaction_energy": 79, "error": 3}, {"product": "C1CCC2=POCCB2C1", "barrier": 280, "reaction_energy": -35, "error": 3, "type": "[1,3] hydrogen shift"}]}

* * *

{"reactant": "CC[C@@H](S)[C@@H](C)CPCS", "reactions_kj_mol": [{"product": "C=PC[C@H](C)[C@H](S)CC.S", "barrier": 251, "reaction_energy": 84, "error": 3, "type": "loss of hydrogen sulfide"}, {"product": "CC/C=C(\\C)CPCS.S", "barrier": 279, "reaction_energy": 75, "error": 3, "type": "loss of hydrogen sulfide"}, {"product": "C/C=C/C(C)CPCS.S", "barrier": 292, "reaction_energy": 80, "error": 3, "type": "loss of hydrogen sulfide"}, {"product": "CC[C@@H](S)[C@@H](C)CCPS", "barrier": 318, "reaction_energy": -57, "error": 3}, {"product": "CCC=S.CCCPCS", "barrier": 319, "reaction_energy": 93, "error": 3}]}